Calculated start, saddle point and product (electronic energies, gas phase; from a machine-learned potential, ±3 kJ/mol)

CC=C=C(Br)C(C)=C=O → C/C=C1/C(=O)C(C)=C1Br (ring closure (ring of 4))

Start (Å)
C -2.207 0.726 1.922
C -1.250 -0.404 1.681
C -0.157 -0.300 0.969
C 0.927 -0.184 0.252
Br 2.539 0.395 1.128
C 1.068 -0.496 -1.175
C 1.699 0.462 -2.150
C 0.603 -1.668 -1.563
O 0.195 -2.700 -1.909
H -3.193 0.477 1.529
H -1.860 1.639 1.445
H -2.317 0.909 2.990
H -1.484 -1.366 2.126
H 1.135 1.394 -2.188
H 2.719 0.692 -1.842
H 1.729 0.036 -3.150

Saddle point (Å), 74 kJ/mol above the start
C -1.847 0.638 2.150
C -1.305 -0.594 1.485
C -0.250 -0.609 0.688
C 0.814 0.052 0.151
Br 2.124 1.037 1.106
C 0.994 -0.316 -1.200
C 1.657 0.399 -2.329
C 0.271 -1.489 -1.217
O -0.005 -2.571 -1.560
H -2.851 0.860 1.786
H -1.208 1.498 1.961
H -1.920 0.485 3.227
H -1.845 -1.522 1.645
H 1.120 1.304 -2.611
H 2.662 0.689 -2.021
H 1.736 -0.247 -3.199

Product (Å), -78 kJ/mol from the start
C -1.396 0.127 2.582
C -1.372 -0.580 1.265
C -0.521 -0.354 0.269
C 0.632 0.508 -0.070
Br 1.522 1.838 0.863
C 0.846 0.006 -1.315
C 1.802 0.263 -2.410
C -0.311 -0.933 -1.121
O -0.845 -1.779 -1.784
H -2.371 0.585 2.749
H -0.637 0.902 2.640
H -1.231 -0.579 3.395
H -2.110 -1.355 1.095
H 1.272 0.549 -3.318
H 2.497 1.055 -2.140
H 2.368 -0.641 -2.639

Bond lengths, start to saddle to product (Å; atoms in order): C3-C8 2.98, 2.16, 1.52


CP(C)/C(CC#N)=N/O → CP(C)N=C=CC#N.O (loss of water)

Start (Å)
C 0.384 -0.704 0.169
C -0.670 -1.714 0.570
N 1.234 -0.925 -0.761
O 1.042 -2.187 -1.347
P 0.501 0.846 1.125
C -1.118 1.573 0.640
C 1.631 1.809 0.060
C -1.830 -1.652 -0.320
N -2.751 -1.567 -1.014
H -1.003 -1.514 1.588
H -0.251 -2.718 0.530
H 1.739 -2.213 -2.007
H -1.233 1.633 -0.442
H -1.182 2.574 1.067
H -1.937 0.986 1.052
H 1.306 1.807 -0.978
H 2.634 1.392 0.120
H 1.658 2.831 0.437

Saddle point (Å), 229 kJ/mol above the start
C 0.186 -0.598 0.144
C -0.776 -1.565 0.568
N 1.033 -0.761 -0.828
O 0.801 -2.263 -1.275
P 0.442 0.929 1.132
C -1.124 1.780 0.700
C 1.630 1.856 0.091
C -1.736 -2.046 -0.364
N -2.499 -2.465 -1.136
H -1.135 -1.469 1.583
H 0.319 -2.574 -0.399
H 1.708 -2.597 -1.314
H -1.241 1.907 -0.375
H -1.126 2.757 1.182
H -1.964 1.206 1.089
H 1.290 1.951 -0.939
H 2.600 1.363 0.102
H 1.745 2.848 0.528

Product (Å), -74 kJ/mol from the start
C -0.868 -0.169 0.026
C -1.717 -1.195 -0.018
N -0.097 0.748 -0.038
O -0.053 -5.637 -2.255
P 0.752 1.642 1.215
C -0.422 3.034 1.340
C 2.005 2.397 0.132
C -1.223 -2.522 -0.071
N -0.842 -3.612 -0.144
H -2.780 -1.016 -0.062
H -0.293 -5.085 -1.502
H 0.838 -5.934 -2.071
H -0.688 3.432 0.362
H 0.054 3.819 1.930
H -1.323 2.723 1.866
H 1.550 2.955 -0.686
H 2.645 1.617 -0.274
H 2.618 3.064 0.739

Changing bonds at start, saddle and product (Å; atoms numbered as listed): C1-P5 1.82, 1.84, 2.71; C2-H11 1.09, 1.78, 4.40; N3-O4 1.40, 1.58, 6.76; N3-P5 2.69, 2.66, 1.76; O4-H11 2.34, 1.05, 0.96


C[C@]1(O)C=C(C#N)[C@H](F)CO1 → CC(=O)/C=C(/C#N)C(F)CO

Start (Å)
C -2.050 0.096 -1.161
C -0.571 0.261 -0.877
O 0.150 0.594 -2.043
C 0.038 -1.028 -0.390
C 0.791 -1.085 0.712
C 1.306 -2.332 1.194
N 1.741 -3.326 1.600
C 1.143 0.160 1.477
F 0.438 0.168 2.673
C 0.811 1.386 0.664
O -0.477 1.281 0.085
H -2.577 -0.197 -0.256
H -2.200 -0.654 -1.933
H -2.450 1.051 -1.501
H -0.294 1.344 -2.451
H -0.170 -1.917 -0.970
H 2.204 0.157 1.732
H 1.570 1.520 -0.110
H 0.790 2.259 1.310

Saddle point (Å), 200 kJ/mol above the start
C -2.157 -0.016 -0.845
C -0.685 0.058 -1.146
O -0.301 0.532 -2.307
C 0.112 -1.082 -0.598
C 0.820 -1.052 0.538
C 1.534 -2.212 0.983
N 2.125 -3.129 1.371
C 0.927 0.191 1.377
F -0.158 0.266 2.239
C 0.961 1.424 0.511
O -0.185 1.466 -0.337
H -2.344 -0.182 0.212
H -2.570 -0.847 -1.419
H -2.629 0.905 -1.178
H 0.012 1.510 -1.483
H 0.081 -1.979 -1.204
H 1.828 0.157 1.990
H 1.876 1.408 -0.085
H 0.945 2.317 1.134

Product (Å), +55 kJ/mol from the start
C -2.408 -0.196 -0.743
C -1.071 -0.245 -1.408
O -0.822 0.327 -2.447
C 0.031 -1.111 -0.857
C 0.776 -0.953 0.250
C 1.894 -1.835 0.441
N 2.814 -2.515 0.629
C 0.640 0.110 1.313
F -0.688 0.250 1.675
C 1.171 1.464 0.868
O 0.470 1.976 -0.238
H -2.329 0.391 0.169
H -2.727 -1.198 -0.460
H -3.124 0.260 -1.420
H 0.802 1.588 -1.051
H 0.312 -1.907 -1.538
H 1.186 -0.210 2.203
H 2.245 1.375 0.683
H 1.019 2.165 1.686

Bond lengths, start to saddle to product (Å; atoms in order): C2-O11 1.41, 1.70, 2.95; O3-H15 0.96, 1.32, 2.49; O11-H15 2.54, 1.16, 0.96